Calculated reactions, lowest barriers found (gas phase, no zero-point energy; products apart, ions in contact; closed-shell steps only)

NC#CC[C@H]1O[C@@H]1CO
- NC#C/C=C\C(O)CO: barrier 247 ± 3 kJ/mol   reaction energy -59 ± 3 kJ/mol
- NC#C/C=C/C(O)CO: barrier 254 ± 3 kJ/mol   reaction energy -58 ± 3 kJ/mol
- NC#CCC(O)/C=C\O: barrier 275 ± 3 kJ/mol   reaction energy -65 ± 3 kJ/mol
- N=C=CC[C@H]1O[C@@H]1CO: barrier 313 ± 3 kJ/mol   reaction energy -49 ± 3 kJ/mol
- C=C1OC1CC#CN.O: barrier 351 ± 3 kJ/mol   reaction energy 82 ± 3 kJ/mol

C[Si@H]1N[C@@H]2C[C@@]1(F)O2
- C=CN[SiH](C)C(=O)F: barrier 80 ± 2 kJ/mol   reaction energy -117 ± 2 kJ/mol
- C[Si@H]1N=CC[C@]1(O)F: barrier 261 ± 2 kJ/mol   reaction energy -80 ± 2 kJ/mol

O=C1CC(=S)CO1
- O=C1C=C(S)CO1: barrier 225 ± 2 kJ/mol   reaction energy -14 ± 2 kJ/mol
- O=C1CC(S)=CO1: barrier 265 ± 2 kJ/mol   reaction energy 11 ± 2 kJ/mol
- O=C=CC(=S)CO: barrier 292 ± 2 kJ/mol   reaction energy 90 ± 2 kJ/mol
- OC1=CC(=S)CO1: barrier 293 ± 2 kJ/mol   reaction energy 29 ± 2 kJ/mol
- O=CCC(=S)C=O: barrier 350 ± 2 kJ/mol   reaction energy 90 ± 2 kJ/mol

CC(O)(Br)CNN
- Br.CC(=O)CNN: barrier 138 ± 2 kJ/mol   reaction energy 50 ± 2 kJ/mol
- C/C(O)=C\N[NH3+].[Br-]: barrier 281 ± 2 kJ/mol   reaction energy 54 ± 2 kJ/mol
- CC(O)(Br)C=N.N: barrier 307 ± 2 kJ/mol   reaction energy -47 ± 2 kJ/mol
- C.NNCC(=O)Br: barrier 382 ± 2 kJ/mol   reaction energy 39 ± 2 kJ/mol

C[C@H]1CC[C@](C)(C#N)S1
- CC(=S)CCC(C)=C=N: barrier 305 ± 3 kJ/mol   reaction energy 162 ± 3 kJ/mol
- C=CC(C)SC(C)=C=N: barrier 355 ± 3 kJ/mol   reaction energy 187 ± 3 kJ/mol

C/N=C(\C)C1(C)NP1
- C/N=C(\C)[C-](C)[NH+]=P: barrier 101 ± 2 kJ/mol   reaction energy 15 ± 2 kJ/mol
- C/N=C(\C)C(C)=[PH]=N: barrier 227 ± 9 kJ/mol   reaction energy 64 ± 2 kJ/mol
- C=C(PN)/C(C)=N/C: barrier 303 ± 2 kJ/mol   reaction energy -32 ± 2 kJ/mol